Calculated reaction energies (gas phase, no zero-point energy; products apart)

reaction, reaction energy (kcal/mol)
C=C/N=C/C=C=O >> C=CN1C=CC1=O  +11.2 ± 0.5
C=C/N=C/C=C=O >> C=CNC=C=C=O  +8.0 ± 0.5
C=C/N=C/C=C=O >> C=C=NC1C=C1O  +51.2 ± 0.5
C=C/N=C/C=C=O >> C=C/N=C/C#CO  +34.6 ± 0.5
CO[C@@H](C)C[C@H](N)[SiH3] >> CO[C@@H](C)C[C@H]([NH3+])[SiH2-]  +38.3 ± 0.6
CO[C@@H](C)C[C@H](N)[SiH3] >> COC(C)/C=C/[SiH3].N  +9.8 ± 0.6
CO[C@@H](C)C[C@H](N)[SiH3] >> CN[C@H]([SiH3])C[C@H](C)O  -6.0 ± 0.6
CO[C@@H](C)C[C@H](N)[SiH3] >> COC(C)CC(=N)[SiH3].[H][H]  +27.0 ± 0.6
CC1(CO)N=CSCN1 >> C=[NH+]C(C)(CO)/N=C\[S-]  +30.5 ± 0.6
CC1(CO)N=CSCN1 >> C/C(CO)=N\C=S.C=N  +37.0 ± 0.7
CC1(CO)N=CSCN1 >> C/C(CO)=N/C=S.C=N  +37.3 ± 0.7
CC1(CO)N=CSCN1 >> C=NC(C)(CO)NC=S  +10.4 ± 0.6
CC1(CO)N=CSCN1 >> C=C(CO)NCSC=N  +21.1 ± 0.6
CC1(CO)N=CSCN1 >> C=O.CC1N=CSCN1  +23.8 ± 0.6
S=C=CN1CO1 >> O=C/N=C\C=S  -63.9 ± 0.4
S=C=CN1CO1 >> S=C1C=NCO1  -80.4 ± 0.4
S=C=CN1CO1 >> [O-]C/N=C/C#[S+]  +4.5 ± 2.1
S=C=CN1CO1 >> C=O.S=C1C=N1  -13.2 ± 0.4